Calculated relative energies of isomers, kcal/mol (gas phase, no zero-point energy; best shapes found)

C=C1CC(NC)S1  0.0
C#CCC(S)NC  18.9 ± 0.5
C#CCC([S-])[NH2+]C  35.3 ± 0.5

FC(F)(F)C1=C[C@H]2CC[C@@H]1C2  0.0
C=C[C@@H]1CC=C[C@H]1C(F)(F)F  7.6 ± 0.8
C=CC1CC=C(C(F)(F)F)C1  8.6 ± 0.8

CS(=O)C(O)CC=O  0.0
[CH2-][S+](O)C(O)CC=O  29.4 ± 0.6
C[S+](O)[C-](O)CC=O  32.2 ± 0.6
C[S+]1OC(O)C[C-]1O  52.1 ± 0.6

O=C1CC=C(O)C1  0.0
C#CC(O)CC=O  41.3 ± 0.3
C#CC(O)/C=C\O  49.8 ± 0.3
C#C[C@H]1C[C@H](O)O1  53.5 ± 0.3
OC1CC=C=CO1  58.6 ± 0.3